Reactions found by calculation (gas phase, no zero-point energy; products apart; ±0.7 kcal/mol)

CC([O:3][CH2:2]C=[C:1]=CCN)=[O:4]>>CC(=[O:3])[O:4]/[C:1](C=[CH2:2])=C/CN
broken C2–O3; formed C1–O4
activation energy 42.0 kcal/mol   reaction energy -12.2 kcal/mol

CC(=O)OC[CH:2]=C=[CH:1][CH2:3][NH2:4]>>CC(=O)OC[CH2:2]C#[CH:1].[CH2:3]=[NH:4]
broken C1–C3, N4–H5; formed C2–H5
activation energy 52.2 kcal/mol   reaction energy 23.3 kcal/mol

CC(=O)OCC=C=[CH:1][CH2:2][NH2:3]>>CC(=O)OCC=C=[CH2:1].[CH2:2]=[NH:3]
broken C1–C2, N3–H4; formed C1–H4
activation energy 73.4 kcal/mol   reaction energy 23.1 kcal/mol

C[C:3](O[CH2:2]C=[C:1]=CCN)=[O:4]>>C[C:3]1([OH:4])O[CH:2]=C/[C:1]1=C/CN
broken C2–H5; formed C1–C3, O4–H5
activation energy 75.0 kcal/mol   reaction energy -11.0 kcal/mol

NC[CH:1]=[C:2]=CCOC([CH3:3])=[O:4]>>NC[CH:1]1[CH:2]=CCOC(=[CH2:3])[O:4]1
broken C3–H5; formed C1–O4, C2–H5
activation energy 93.0 kcal/mol   reaction energy 6.9 kcal/mol